Loss of acetylene: 6 computed examples (gas phase, no zero-point energy; products apart; closed-shell steps only)

barrier, reaction energy in kcal/mol
C=CC/N=C\C#N | C#C.C=NCC#N | 68.8 ± 0.5 | +38.3 ± 0.5
C=CC/C=N/CC=O | C#C.C=CNCC=O | 70.2 ± 0.6 | +39.4 ± 0.6
C=CC/N=C\SC | C#C.C=NCSC | 73.6 ± 0.5 | +44.7 ± 0.5
C=CC/N=C/OC(F)(F)F | C#C.C=NCOC(F)(F)F | 75.2 ± 0.7 | +43.0 ± 0.7
C=CC/C=N\COC(C)=O | C#C.C=CNCOC(C)=O | 76.0 ± 0.7 | +34.9 ± 0.7
C=CC1C=COC=C1 | C#C.C1=CCOC=C1 | 77.3 ± 0.4 | +40.5 ± 0.3